Calculated reaction energies (gas phase, electronic energies; reactants and products apart; closed-shell steps only; ±3 kJ/mol)

Reactant: C#C/C(S)=N\C#N
Product: C#CC(=S)NC#N
Reaction energy: -15 kJ/mol

---

Reactant: S[C@]12CPC[C@H]1OC=N2
Product: [S-][C@]12CPC[C@H]1OC=[NH+]2
Reaction energy: +94 kJ/mol

Reactant: S[C@]12CPC[C@H]1OC=N2
Product: S.c1nc2c(o1)CPC2
Reaction energy: +58 kJ/mol

Reactant: S[C@]12CPC[C@H]1OC=N2
Product: C=PCC1OCN=C1S
Reaction energy: +116 kJ/mol

Reactant: S[C@]12CPC[C@H]1OC=N2
Product: C1=NC2=CPCC2O1.S
Reaction energy: +101 kJ/mol

Reactant: S[C@]12CPC[C@H]1OC=N2
Product: O=CNC1(S)C=CPC1
Reaction energy: +14 kJ/mol

Reactant: S[C@]12CPC[C@H]1OC=N2
Product: C1PC[C@]23SN2CO[C@H]13
Reaction energy: +107 kJ/mol

---

Reactant: C/N=C(/C)C1=COO1
Product: C/N=C(/C)C=O.[C-]#[O+]
Reaction energy: -326 kJ/mol

---

Reactant: C=C=C(N)N.OC1=C(F)CO1
Product: C=C([C-](N)[NH3+])C1(F)COC1=O
Reaction energy: -115 kJ/mol

Reactant: C=C=C(N)N.OC1=C(F)CO1
Product: C=C(C(=N)N)[C@]1(O)OC[C@H]1F
Reaction energy: -283 kJ/mol

---

Reactant: CS[Si@]1(C)OCOC[C@@]1(N)Cl
Product: CS[C@@]1(N)COCO[Si@]1(C)Cl
Reaction energy: -51 kJ/mol

Reactant: CS[Si@]1(C)OCOC[C@@]1(N)Cl
Product: CS[Si]1(C)OCOC=C1N.Cl
Reaction energy: +64 kJ/mol

Reactant: CS[Si@]1(C)OCOC[C@@]1(N)Cl
Product: C[NH2+][C@@]1(Cl)COCO[Si@@]1(C)[S-]
Reaction energy: +49 kJ/mol

---

Reactant: C=CCN(C)F.CNOC=C=O
Product: CNOC#COCCCN(C)F
Reaction energy: +65 kJ/mol